Computed reactions and their energies (gas phase, electronic energies; products apart; closed-shell steps only; ±0.4 kcal/mol)

# C/C(S)=C1/CP1
* CC(=P)C(C)=S, ΔE = -10.3 kcal/mol
* C=C(P)C(=C)S, ΔE = -1.7 kcal/mol
* CC(=S)C1=[PH]=C1.[H][H], ΔE = 41.9 kcal/mol  (loss of hydrogen)
* CC(S)C1=PC1, ΔE = 3.5 kcal/mol  ([1,3] hydrogen shift)
* C=C=C1CP1.S, ΔE = 35.8 kcal/mol  (loss of hydrogen sulfide)

# CO/N=C(/C=O)SC
* CON[C]SC.[C-]#[O+], ΔE = 33.8 kcal/mol  (loss of carbon monoxide)